Isomers by computed energy, kcal/mol (gas phase, no zero-point energy; best shapes found; from a machine-learned potential)

isomer,energy
CCC(/C=N/N)=N\OC,0.0
CCC(/C=N\N)=N\OC,0.7 ± 0.6
CCC(=C=NN)NOC,33.2 ± 0.6

isomer,energy
CC1=N[C@H](C)[C@@H](C(F)F)O1,0.0
CC1=N[C@H](C)[C@H](C(F)F)O1,2.1 ± 0.7
C=CC(NC(C)=O)C(F)F,3.2 ± 0.7
CC(=O)NC/C=C/C(F)F,3.5 ± 0.7
C=C1N[C@H](C)[C@H](C(F)F)O1,16.9 ± 0.7
C=CC(OC(C)=N)C(F)F,19.7 ± 0.7

isomer,energy
C=NCCN[SiH2]F,0.0
FCN1CCN[SiH2]1,18.9 ± 0.5
C=CN(CF)[SiH2]N,19.4 ± 0.5
C=N[SiH2]NCCF,34.7 ± 0.5
F/C=N\CCN[SiH3],47.4 ± 0.5

isomer,energy
C=C1C=C(C=O)C(F)N1C,0.0
C/N=C1\CC(=O)/C(=C\F)C1,4.3 ± 0.7
C=C1CC(=C=O)C(F)N1C,6.0 ± 0.7
C=C1C/C(=C\[O-])C(F)[N+]1=C,46.0 ± 0.7

isomer,energy
CC[C@H]1[SiH2]SC[C@H]1C,0.0
C=C(C)C(CC)[SiH2]S,12.6 ± 0.6
CC[C@@H]1C[C@]1(C)[SiH2]S,18.7 ± 0.6
C=C(CS)C([SiH3])CC,41.8 ± 0.6
CC[C@H]1[SiH2][C@@]1(C)CS,50.0 ± 0.6

isomer,energy
[NH+]#CCc1ccc(Cl)cc1,0.0
N=C[CH+]c1ccc(Cl)cc1,12.7 ± 0.7
N=C=CC1C=C[C+](Cl)C=C1,37.6 ± 0.7
ClC1=CC2N[C]CC2=C[CH+]1,63.3 ± 0.7

isomer,energy
C=NOCc1ccco1,0.0
C#CCC(=O)CON=C,31.8 ± 0.7
C#C/C=C1\CONCO1,36.3 ± 0.7
C#CCC1=CONCO1,36.3 ± 0.7
CN1C=C=CC(=O)CO1,36.6 ± 0.7
C#CC/C(O)=C\ON=C,41.7 ± 0.7
C=NOCC1C=C=CO1,71.8 ± 0.7

isomer,energy
CS(=O)/C=C/P,0.0
C[S+](O)/C=C/[PH-],17.5 ± 0.4
[CH2-][S+](O)/C=C/P,28.9 ± 0.4
C[S+](O)/[C-]=C/P,37.9 ± 0.4

isomer,energy
COC(=O)CNCl,0.0
CONCC(=O)Cl,21.2 ± 0.5
COC1(Cl)CNO1,40.5 ± 0.5
CO[C@H]1ON[C@H]1Cl,47.4 ± 0.5

isomer,energy
C#C/C(=C\O)CCC,0.0
C=C1OCC12CCC2,5.9 ± 0.3
C#CC1(CO)CCC1,12.2 ± 0.3